Isomers, calculated energies in kcal/mol (electronic energies, gas phase; best shapes found; from a machine-learned potential, ±0.8 kcal/mol)

CC(C)N(C)/C=C\[Si](C)(O)Cl  0.0
CC(C)N(C)/C=C(\Cl)[SiH](C)O  42.5
CC(C)/[N+](C)=C\[C@@H](Cl)[Si@H](C)[O-]  69.5